Calculated reactions, lowest barriers found (gas phase, no zero-point energy; reactants and products apart; machine-learned potential)

reaction, barrier, reaction energy (eV)
C=CCC(=C)NCN>>C=CCC(C)=N.C=N  2.01 ± 0.02  0.68 ± 0.02
C=CCC(=C)NCN>>CC1CC(=NCN)C1  2.44 ± 0.02  -0.02 ± 0.02
C=CCC(=C)NCN>>C=CCC(=C)N=C.N  2.57 ± 0.02  0.73 ± 0.02
C=CCC(=C)NCN>>C=CCC(=C)N.C=N  2.75 ± 0.02  0.82 ± 0.02
C=CCC(=C)NCN>>C=CC/C(C)=N\CN  2.79 ± 0.03  -0.08 ± 0.02
C=CCC(=C)NCN>>C#C.C=C(C)NCN  3.03 ± 0.03  1.66 ± 0.02
C=CCC(=C)NCN>>NCN=C1CCCC1  3.06 ± 0.09  -0.85 ± 0.02
C=CCC(=C)NCN>>C#CNCN.C=CC  3.47 ± 0.02  1.85 ± 0.02
C=CCC(=C)NCN>>C=C1C[C@@H](C)[C@@H](N)N1  3.79 ± 0.03  -0.90 ± 0.02
CC(=C=O)CP.N=C(O)CCO>>C/C(CP)=C(/O)N/C(O)=C/CO  1.36 ± 0.04  -0.19 ± 0.04